Calculated reactions (electronic energies, gas phase; relative to separate molecules; closed-shell steps only; from a machine-learned potential)

C[O:1][N:2](C)[CH:3](N)C=N>>C/[N:2]=[C:3](\N)C=N.C[OH:1]
broken O1–N2, C3–H4; formed O1–H4
barrier 57 ± 1 kcal/mol

CO[N:1](C)[CH:2](C=N)[NH2:3]>>CO[NH:1]C.N=C[CH:2]=[NH:3]
broken N1–C2, N3–H4; formed N1–H4
barrier 57 ± 1 kcal/mol

C[O:1][N:2](C)[CH:3](N)C=N>>C/[N:2]=[C:3](/N)C=N.C[OH:1]
broken O1–N2, C3–H4; formed O1–H4
barrier 60 ± 1 kcal/mol

C[O:1][N:2](C(N)C=N)[CH3:3]>>C[OH:1].N=CC(N)[N:2]=[CH2:3]
broken O1–N2, C3–H4; formed O1–H4
barrier 63 ± 1 kcal/mol

CS/[C:2](=[N:1]\C)[CH:3]=O>>CS[C:2][NH:1]C.[O+]#[C-:3]
broken C2–C3, C3–H4; formed N1–H4
barrier 56 ± 1 kcal/mol

C/N=[C:1](/C=[O:2])[S:3][CH3:4]>>CN=[C:1]=C[OH:2].[S:3]=[CH2:4]
broken C1–S3, C4–H5; formed O2–H5
barrier 60 ± 1 kcal/mol

C/N=C(/C=[O:1])S[CH3:2]>>C[N-]/C(=C/[OH:1])[S+]=[CH2:2]
broken C2–H3; formed O1–H3
barrier 67 ± 2 kcal/mol

O=C/C(=N/[CH3:1])[S:2][CH3:3]>>O=CC(N=[CH2:1])=[S:2].[CH4:3]
broken C1–H4, S2–C3; formed C3–H4
barrier 70 ± 1 kcal/mol

C/N=[C:1](/C=O)[S:2][CH3:3]>>C/N=[CH:1]/C=O.[S:2]=[CH2:3]
broken C1–S2, C3–H4; formed C1–H4
barrier 77 ± 1 kcal/mol

CS/C(C=[O:2])=N\[CH3:1]>>CS/C(=C\[OH:2])N=[CH2:1]
broken C1–H3; formed O2–H3
barrier 86 ± 1 kcal/mol

C[SiH](C)C[O:3][CH2:2][CH3:1]>>C[SiH](C)C[OH:3].[CH2:1]=[CH2:2]
broken C1–H4, C2–O3; formed O3–H4
barrier 71 ± 1 kcal/mol

CC[O:1][CH2:2][SiH:3](C)[CH3:4]>>CC[O:1][SiH:3](C)[CH2:2][CH3:4]
broken O1–C2, Si3–C4; formed O1–Si3, C2–C4
barrier 71 ± 1 kcal/mol

CC[O:1][CH2:2][SiH:3](C)C>>CC[O:1][Si:3](C)(C)[CH3:2]
broken O1–C2, Si3–H4; formed O1–Si3, C2–H4
barrier 85 ± 1 kcal/mol

C[CH2:1][O:2][CH2:3][SiH:4](C)C>>C[CH3:1].C[SiH:4](C)[CH:3]=[O:2]
broken C1–O2, C3–H5, Si4–H6; formed C1–H6, Si4–H5
barrier 88 ± 1 kcal/mol

ONCCC[CH:2]([NH2:1])[NH2:3]>>ONCCC[CH:2]=[NH:3].[NH3:1]
broken N1–C2, N3–H4; formed N1–H4
barrier 57 ± 1 kcal/mol

NC(N)CC[CH2:1][NH:2][OH:3]>>NC(N)CC[CH:1]=[NH:2].[OH2:3]
broken C1–H4, N2–O3; formed O3–H4
barrier 61 ± 1 kcal/mol

N[CH:2]([NH2:1])[CH2:3]CCNO>>N/[CH:2]=[CH:3]\CCNO.[NH3:1]
broken N1–C2, C3–H4; formed N1–H4
barrier 74 ± 1 kcal/mol

N[CH:2]([NH2:1])[CH2:3]CCNO>>N[CH:2]=[NH:1].ONCC[CH3:3]
broken N1–H4, C2–C3; formed C3–H4
barrier 96 ± 1 kcal/mol

NC(CC[CH2:2][NH:3]O)[NH2:1]>>NC1CC[CH2:2][NH:1]1.O[NH2:3]
broken N1–H4, C2–N3; formed N1–C2, N3–H4
barrier 100 ± 1 kcal/mol

CO/[N:1]=C1\CCC[NH:2]1>>CO[NH:1]C1=[N:2]CCC1
broken N2–H3; formed N1–H3
barrier 54 ± 1 kcal/mol

CBO[C@H]1[C:1]2=[C:2](O)[CH2:3][C@@:4]12Cl>>CBOC([C:1]#[C:2]O)[C:4](Cl)=[CH2:3]
broken C1–C4, C2–C3
barrier 32 ± 2 kcal/mol

CCC1=[C:1](F)NC[CH:2]1[Br:3]>>CCC1=[CH:2]CN[C:1]1(F)[Br:3]
broken C2–Br3; formed C1–Br3
barrier 17 ± 1 kcal/mol

CC[C:1]1=[C:2](F)[NH:3]CC1Br>>CC[C@@:1]12[C@@H](Br)C[N:3]1[C@@H:2]2F
broken N3–H4; formed C1–N3, C2–H4
barrier 76 ± 1 kcal/mol

CCC1=[C:1]([F:2])[NH:3]CC1Br>>CCC1=[C:1]=[N:3]CC1Br.[FH:2]
broken C1–F2, N3–H4; formed F2–H4
barrier 92 ± 1 kcal/mol

CCC(=O)C1=C(C)[NH:1][CH2:2]1>>CCC(=O)C(C(C)=[NH:1])=[CH2:2]
broken N1–C2
barrier 30 ± 1 kcal/mol

CCC(C1=C([CH3:2])NC1)=[O:1]>>CC/C(=C1\CNC1=[CH2:2])[OH:1]
broken C2–H3; formed O1–H3
barrier 35 ± 1 kcal/mol

CCC(C1=C(C)[NH:2][CH2:3]1)=[O:1]>>CCC1=C(C(C)=[NH:2])[CH2:3][O:1]1
broken N2–C3; formed O1–C3
barrier 43 ± 1 kcal/mol

CCC(C1=C(C)[NH:2]C1)=[O:1]>>CC/C(=C1/C[N:2]=C1C)[OH:1]
broken N2–H3; formed O1–H3
barrier 74 ± 1 kcal/mol

C=C(C)[CH:4](N)[O:3][CH2:2]C#[CH:1]>>C(=[CH2:1])=[CH2:2].C=C(C)[C:4](N)=[O:3]
broken C2–O3, C4–H5; formed C1–H5
barrier 47 ± 1 kcal/mol

C#CC[O:1][CH:2](C(=C)C)[NH2:3]>>C#CC[OH:1].C=C(C)[CH:2]=[NH:3]
broken O1–C2, N3–H4; formed O1–H4
barrier 51 ± 1 kcal/mol

CN(O)C1=C(Cl)[O:1][CH2:2]C=C1>>CN(O)/C(=C/C=[CH2:2])C(Cl)=[O:1]
broken O1–C2
barrier 23 ± 1 kcal/mol

C[N:1](C1=[C:3](Cl)OCC=C1)[OH:2]>>C/[N:1]=C1\C=CCO[C:3]1(Cl)[OH:2]
broken N1–O2; formed O2–C3
barrier 39 ± 1 kcal/mol

CN(O)C1=[C:1](Cl)O[CH2:2]C=C1>>CN(O)C1=CC=[CH:2]O[CH:1]1Cl
broken C2–H3; formed C1–H3
barrier 45 ± 1 kcal/mol

ClC1=C([N:2]([CH3:1])[OH:3])C=CCO1>>ClC1=C([N:2]=[CH2:1])C=CCO1.[OH2:3]
broken C1–H4, N2–O3; formed O3–H4
barrier 49 ± 2 kcal/mol

CC(=[S:1])[O:2][C:3](=O)[NH:4]N>>CC([SH:1])=[O:2].N[N:4]=[C:3]=O
broken O2–C3, N4–H5; formed S1–H5
barrier 29 ± 1 kcal/mol

NNC([O:3][C:2](=S)[CH3:1])=[O:4]>>NNC(=[O:3])[OH:4].S=[C:2]=[CH2:1]
broken C1–H5, C2–O3; formed O4–H5
barrier 39 ± 1 kcal/mol

CC(=S)OC(=[O:1])[NH:2]N>>CC(=S)O/C([OH:1])=[N:2]\N
broken N2–H3; formed O1–H3
barrier 56 ± 1 kcal/mol

C1=[CH:1][C:2]12NC[O:3]2.SSSC([NH2:4])=[S:5]>>SSSC(=[NH:4])[S:5][CH:1]1C=[C:2]1NC[OH:3]
broken C2–O3, N4–H6; formed C1–S5, O3–H6
barrier 11 ± 1 kcal/mol

C1NC2(O1)[CH:1]=[CH:2]2.SSSC([NH2:3])=[S:4]>>SSSC(=[NH:3])[S:4][C@@H:2]1[C@]2(NCO2)[CH2:1]1
broken N3–H5; formed C1–H5, C2–S4
barrier 33 ± 1 kcal/mol